Loss of acetone, calculated (gas phase, electronic energies; products apart; closed-shell steps only)

reaction energy, barrier in kcal/mol
CC(C)OC(C)C1=CC1>>CC(C)=O.CC=C1CC1  -13.4 ± 0.4  40.9 ± 0.4
CC(C)(O)OCO>>CC(C)=O.OCO  9.1 ± 0.3  46.4 ± 0.3
CC(C)ONCCO>>CC(C)=O.NCCO  -31.0 ± 0.6  57.0 ± 2.1
C/C(=C/OC(=O)F)OC(C)C>>C/C=C/OC(=O)F.CC(C)=O  2.3 ± 0.8  75.7 ± 2.1